Ring closure (ring of 4), calculated (gas phase, electronic energies)

barrier, reaction energy in kcal/mol
CCCC1C=C(N=N)C1 | CCC[C@@H]1CC2=NN[C@H]21 | 51.4 ± 0.7 | +26.1 ± 0.6
C=N/C(=C\O)COC(=O)N=S | O=C(N=S)OCC1=NCC1O | 54.9 ± 2.1 | +10.0 ± 2.1
C#CCC/C(=C/C)C(=C)C | C#CCCC1=C(C)CC1C | 46.6 ± 0.4 | +3.6 ± 0.4
NC1=CC=C=C1N=C=O | NC1=CC=C2C(=O)N=C12 | 20.9 ± 2.1 | -15.5 ± 2.1
C=N/C(C#N)=C\CC | CCC1CN=C1C#N | 46.5 ± 0.6 | +7.7 ± 0.6
CC(=S)/C=N/Cl | CC1=CN(Cl)S1 | 36.9 ± 2.0 | +23.4 ± 0.4